Loss of ammonia, calculated (gas phase, no zero-point energy; products apart; closed-shell steps only)

(reaction energy, barrier; kcal/mol)
- C[C@@]1(O)CCC[C@H]1ON → CC(=O)CCCC=O.N: -28.3 ± 0.6, 50.1 ± 2.1
- C[C@@H](N)[C@@H](C)NCN → C=N[C@H](C)[C@@H](C)N.N: +10.7 ± 0.6, 57.8 ± 0.6
- CNNP(C)N → C=PNNC.N: +31.7 ± 0.4, 62.0 ± 0.4
- CN1[C@@H](N)OC[C@@]1(C)N → CC1=COC(N)N1C.N: +15.9 ± 0.6, 66.1 ± 0.6
- NC1CCCON=C1Cl → ClC1=NOCCC=C1.N: +12.6 ± 0.6, 66.6 ± 0.7
- C[C@@H](N)[C@@H](C)NCN → C=CC(C)NCN.N: +17.5 ± 0.6, 68.9 ± 0.6
- N[C@@H]1CCS[C@H]1Cl → ClC1C=CCS1.N: +16.0 ± 0.5, 71.0 ± 0.6
- C/C(C=N)=C(/Br)CCCN → C=CC/C(Br)=C(\C)C=N.N: +14.9 ± 0.7, 74.1 ± 0.7
- N[C@@]1([C@H](O)CO)CCCO1 → N.OCC(O)C1=CCCO1: +21.2 ± 0.7, 79.7 ± 0.7
- CO[C@@](C)(N)C(=N)[C@@H](C)O → C=C(OC)C(=N)C(C)O.N: +14.8 ± 0.7, 82.8 ± 0.7